Computed reactions, easiest found (electronic energies, gas phase; products apart; ±4 kJ/mol)

reaction, barrier, reaction energy (kJ/mol)
COC(=O)/N=C\C=C\NC(C)=O >> COC(/C=C\N=C=O)NC(C)=O  163  34
COC(=O)/N=C\C=C\NC(C)=O >> C=O.CC(=O)N/C=C/CN=C=O  232  88
COC(=O)/N=C\C=C\NC(C)=O >> C=O.CC(=O)NC/C=C\N=C=O  303  89
COC(=O)/N=C\C=C\NC(C)=O >> COC(=O)/N=C\C/C=N/C(C)=O  307  58
COC(=O)/N=C\C=C\NC(C)=O >> C.COC(=O)/N=C\C=C\N=C=O  364  81